Easiest reactions found, calculated (gas phase, electronic energies; reactants and products apart; closed-shell steps only)

# C=NC(C)O
  C=N.CC=O   reaction energy 14.8 ± 0.4 kcal/mol, activation energy 46.1 ± 0.3 kcal/mol
  C/C=N/CO   reaction energy -0.7 ± 0.3 kcal/mol, activation energy 64.1 ± 0.4 kcal/mol
  C=CN=C.O   reaction energy 15.9 ± 0.3 kcal/mol, activation energy 65.6 ± 0.4 kcal/mol
  C=CO.C=N   reaction energy 24.0 ± 0.3 kcal/mol, activation energy 72.5 ± 0.4 kcal/mol
  C=NC(C)=O.[H][H]   reaction energy 18.1 ± 0.3 kcal/mol, activation energy 86.5 ± 0.4 kcal/mol
  C.C=NC=O   reaction energy 9.7 ± 0.3 kcal/mol, activation energy 87.5 ± 0.4 kcal/mol


# CSC(=S)[C@H]1C[C@]1(C)N
  C=C(N)C/C=C(\S)SC   reaction energy 3.4 ± 0.6 kcal/mol, activation energy 22.0 ± 0.7 kcal/mol
  CS/C([S-])=C\CC(C)=[NH2+]   reaction energy 21.7 ± 0.6 kcal/mol, activation energy 29.3 ± 0.6 kcal/mol
  CS/C(S)=C\CC(C)=N   reaction energy -0.2 ± 0.6 kcal/mol, activation energy 40.9 ± 0.6 kcal/mol
  CS/C([S-])=C1\CC1(C)[NH3+]   reaction energy 37.3 ± 0.6 kcal/mol, activation energy 60.4 ± 0.6 kcal/mol


# O=C(F)F.S=CCl
  FC(F)(Cl)OC=S   reaction energy 0.6 ± 0.5 kcal/mol, activation energy 44.2 ± 0.5 kcal/mol
  O=C(F)SC(F)Cl   reaction energy -13.9 ± 0.5 kcal/mol, activation energy 45.8 ± 0.5 kcal/mol
  FC=S.O=C(F)Cl   reaction energy 5.1 ± 0.5 kcal/mol, activation energy 58.9 ± 0.5 kcal/mol
  F.O=C(F)C(=S)Cl   reaction energy -1.2 ± 0.5 kcal/mol, activation energy 73.8 ± 0.5 kcal/mol


# O=C1CSNS1.[BH2-]1CC1C1=[NH+]C1
  BC[C@H](C1=NC1)[C@]1(O)CSNS1   reaction energy -9.5 ± 0.8 kcal/mol, activation energy 35.1 ± 0.8 kcal/mol


# CCN1CCCCC1[SiH3]
  CC[NH+]1CCCCC1[SiH2-]   reaction energy 39.8 ± 0.7 kcal/mol, activation energy 50.5 ± 0.6 kcal/mol
  C=C.[SiH3]C1CCCCN1   reaction energy 20.9 ± 0.6 kcal/mol, activation energy 68.0 ± 0.6 kcal/mol
  CCN1CCCCC[SiH2]1   reaction energy -23.4 ± 0.6 kcal/mol, activation energy 71.8 ± 0.7 kcal/mol
  C=CCCC([SiH3])NCC   reaction energy 17.8 ± 0.6 kcal/mol, activation energy 74.7 ± 0.6 kcal/mol


# NCC1C=NO1.O=C=CC=S
  NCC1CN(C(=O)C=C=S)O1   reaction energy -18.5 ± 0.8 kcal/mol, activation energy 22.8 ± 0.8 kcal/mol
  O=C(/C=C/S)NCC1C=NO1   reaction energy -38.0 ± 0.8 kcal/mol, activation energy 36.7 ± 0.8 kcal/mol


# COC(N)(OCN)PCl
  COC(N)P(Cl)OCN   reaction energy -18.4 ± 0.6 kcal/mol, activation energy 34.8 ± 0.6 kcal/mol
  C=N.COC(N)(O)PCl   reaction energy 14.7 ± 0.6 kcal/mol, activation energy 43.2 ± 0.6 kcal/mol
  CO/C(N)=P\Cl.NCO   reaction energy 13.7 ± 0.6 kcal/mol, activation energy 45.4 ± 0.6 kcal/mol
  CO/C(N)=P/Cl.NCO   reaction energy 4.5 ± 0.6 kcal/mol, activation energy 46.2 ± 0.7 kcal/mol
  CO.N=C(OCN)PCl   reaction energy 6.3 ± 0.6 kcal/mol, activation energy 48.4 ± 0.6 kcal/mol
  COC(=N)PCl.NCO   reaction energy 5.7 ± 0.6 kcal/mol, activation energy 49.1 ± 0.6 kcal/mol
  CO.NCO/C(N)=P/Cl   reaction energy 5.0 ± 0.6 kcal/mol, activation energy 50.0 ± 0.7 kcal/mol


# CC(O)C(=O)C(=O)S
  CC(O)C(=O)C(O)=S   reaction energy 3.1 ± 0.6 kcal/mol, activation energy 35.3 ± 0.6 kcal/mol
  C[C@H]1O[C@](O)(S)C1=O   reaction energy 19.4 ± 0.6 kcal/mol, activation energy 53.4 ± 0.6 kcal/mol
  C[C@H]1O[C@]1(O)C(=O)S   reaction energy 15.0 ± 0.6 kcal/mol, activation energy 58.4 ± 0.6 kcal/mol


# N#Cc1ccc(C2C[S+]2CN)cc1
  C/C(=[S+]/CN)c1ccc(C#N)cc1   reaction energy -4.3 ± 0.9 kcal/mol, activation energy 55.1 ± 0.9 kcal/mol


# C[BH-](C)OC(=[NH2+])CC1CO1
  C[BH-](C)OC(=[NH2+])CCC=O   reaction energy -21.0 ± 0.7 kcal/mol, activation energy 63.7 ± 2.1 kcal/mol
  C[BH-](C)[OH+]/C(N)=C\C1CO1   reaction energy 27.3 ± 0.7 kcal/mol, activation energy 78.0 ± 0.7 kcal/mol
  CBC.CC1CO1.N=C=O   reaction energy 33.4 ± 0.7 kcal/mol, activation energy 100.5 ± 0.7 kcal/mol


# C=C(F)C(=C)NC
  CNC1=C(F)CC1   reaction energy 9.9 ± 0.5 kcal/mol, activation energy 45.8 ± 0.5 kcal/mol
  C=C(F)/C(C)=N\C   reaction energy 0.3 ± 0.5 kcal/mol, activation energy 65.0 ± 0.5 kcal/mol
  C#CC(=C)NC.F   reaction energy 29.9 ± 0.5 kcal/mol, activation energy 72.4 ± 0.5 kcal/mol


# CC(C)[C@]1(O)C[C@@H]1Cl
  C=CC(O)(Cl)C(C)C   reaction energy -11.1 ± 0.6 kcal/mol, activation energy 37.5 ± 0.6 kcal/mol
  CC(C)C(=O)CCCl   reaction energy -22.6 ± 0.6 kcal/mol, activation energy 62.8 ± 2.1 kcal/mol
  CC(C)C1=CC1Cl.O   reaction energy 30.2 ± 0.6 kcal/mol, activation energy 79.8 ± 0.6 kcal/mol
  CC(C)C1=C(Cl)C1.O   reaction energy 36.6 ± 0.6 kcal/mol, activation energy 80.8 ± 0.6 kcal/mol
  CC(C)=C1CC1Cl.O   reaction energy 20.7 ± 0.6 kcal/mol, activation energy 81.7 ± 0.6 kcal/mol